Easiest reactions found, calculated (gas phase, electronic energies; relative to the pair in contact; products in contact; machine-learned potential, ±3 kJ/mol)

Reactions of C#CC/C=N/C.[CH2-]C#N

| product | reaction energy (kJ/mol) | barrier (kJ/mol) | kind |
|---|---|---|---|
| CC#N.[CH-]=C=C/C=N/C | -70 | 24 | hydrogen transfer between molecules |
| [CH-]=C(CC#N)C/C=N/C | -37 | 58 | addition |
| C/N=C/C/[C-]=C\CC#N | -48 | 72 | addition |
| C#CC/[C-]=N/C.CC#N | 55 | 82 | hydrogen transfer between molecules |

Reactions of C/N=C\C(F)F.C=[O+]C

| product | reaction energy (kJ/mol) | barrier (kJ/mol) | kind |
|---|---|---|---|
| C=O.C[N+](C)=CC(F)F | -162 | 14 | substitution at carbon |